Calculated reactions, lowest barriers found (gas phase, no zero-point energy; reactants and products apart; ±0.5 kcal/mol)

CS(=O)C1CO1.F
→ CS(=O)C(O)CF: barrier 42.5 kcal/mol   energy change -27.6 kcal/mol
→ CSO.FC1CO1: barrier 50.8 kcal/mol   energy change 1.2 kcal/mol
→ CF.OSC1CO1: barrier 65.2 kcal/mol   energy change 7.1 kcal/mol
→ C1CO1.CS(=O)F: barrier 65.9 kcal/mol   energy change -0.4 kcal/mol
→ COC(F)S(C)=O: barrier 68.3 kcal/mol   energy change -18.4 kcal/mol
→ CF.O=[SH]C1CO1: barrier 81.2 kcal/mol   energy change 23.4 kcal/mol